Computed reactant, transition state and product (electronic energies, gas phase; ±3 kJ/mol)

C=C/C=C(\N)SC → C/C=C\C(=N)SC ([1,5] hydrogen shift)

Start (Å)
C -1.983 0.030 1.788
C -2.004 -0.682 0.651
C -1.037 -0.637 -0.437
C 0.289 -0.408 -0.314
N 0.950 -0.078 0.865
S 1.323 -0.572 -1.732
C 2.103 1.060 -1.762
H -1.240 0.792 1.982
H -2.763 -0.095 2.524
H -2.839 -1.356 0.497
H -1.394 -0.859 -1.431
H 0.413 -0.283 1.696
H 1.878 -0.471 0.909
H 1.348 1.836 -1.867
H 2.696 1.234 -0.870
H 2.753 1.066 -2.634

Saddle point (Å), 113 kJ/mol above the start
C -1.760 -0.033 1.749
C -2.032 -0.681 0.517
C -1.260 -0.522 -0.620
C 0.057 -0.037 -0.488
N 0.452 0.554 0.630
S 1.151 -0.478 -1.794
C 2.566 0.586 -1.465
H -1.746 1.054 1.734
H -2.255 -0.434 2.624
H -2.793 -1.455 0.484
H -1.521 -1.032 -1.536
H -0.393 0.143 1.538
H 1.455 0.527 0.771
H 2.239 1.611 -1.306
H 3.149 0.236 -0.617
H 3.188 0.537 -2.354

Product (Å), -21 kJ/mol from the start
C -1.834 -0.126 1.922
C -1.985 -0.669 0.537
C -1.110 -0.599 -0.475
C 0.215 0.040 -0.443
N 0.591 0.810 0.504
S 1.151 -0.413 -1.883
C 2.671 0.500 -1.617
H -2.107 0.930 1.942
H -2.488 -0.657 2.610
H -2.917 -1.178 0.320
H -1.379 -1.058 -1.418
H -0.805 -0.183 2.264
H 1.537 1.154 0.366
H 2.479 1.570 -1.566
H 3.182 0.161 -0.718
H 3.300 0.297 -2.480

Bond lengths, start to saddle to product (Å; atoms in order): N5–H12 1.01, 1.31, 2.46; C1–H12 2.42, 1.40, 1.09


CO/C(CN)=N\CCC(C)=O → C.CC(=O)C/C=N/C(=O)CN (loss of methane)

Start (Å)
C 1.511 -0.785 1.731
C 0.665 -0.891 0.496
O 0.297 -2.189 0.288
C 0.314 -2.689 -1.048
N 0.344 0.140 -0.164
C -0.637 0.089 -1.240
N 2.659 -1.684 1.627
C -1.186 1.494 -1.452
C -1.882 1.971 -0.191
C -1.246 3.109 0.555
O -2.891 1.422 0.195
H 0.863 -0.993 2.592
H 1.856 0.242 1.804
H -0.647 -2.557 -1.538
H 0.535 -3.750 -0.969
H 1.096 -2.200 -1.626
H -0.176 -0.256 -2.167
H -1.463 -0.582 -0.994
H 2.335 -2.641 1.648
H 3.262 -1.558 2.429
H -1.922 1.481 -2.256
H -0.370 2.163 -1.723
H -1.154 3.978 -0.099
H -1.827 3.359 1.436
H -0.235 2.806 0.834

Saddle point (Å), 269 kJ/mol above the start
C 1.780 -0.946 1.834
C 0.674 -0.992 0.813
O 0.385 -2.115 0.282
C 0.542 -1.973 -1.858
N 0.093 0.137 0.448
C -0.887 -0.072 -0.517
N 2.888 -1.783 1.385
C -1.359 1.183 -1.223
C -2.204 2.003 -0.258
C -1.494 3.075 0.517
O -3.382 1.757 -0.118
H 1.350 -1.257 2.794
H 2.108 0.086 1.934
H -0.177 -1.892 -2.665
H 0.766 -2.983 -1.565
H 1.394 -1.309 -1.916
H -0.389 -0.824 -1.286
H -1.708 -0.722 -0.197
H 2.540 -2.716 1.210
H 3.587 -1.854 2.112
H -1.987 0.919 -2.072
H -0.494 1.753 -1.560
H -1.162 3.853 -0.172
H -2.159 3.502 1.262
H -0.606 2.650 0.982

Product (Å), -36 kJ/mol from the start
C 2.161 -0.880 1.711
C 1.076 -1.190 0.703
O 0.750 -2.309 0.386
C 0.076 -1.484 -3.152
N 0.539 -0.022 0.099
C -0.717 -0.026 -0.100
N 2.661 -2.008 2.463
C -1.403 1.132 -0.750
C -2.202 1.878 0.317
C -1.478 2.986 1.026
O -3.334 1.549 0.586
H 1.790 -0.110 2.389
H 2.976 -0.413 1.153
H -0.917 -1.190 -3.485
H 0.574 -2.025 -3.951
H 0.653 -0.597 -2.902
H 0.001 -2.120 -2.274
H -1.340 -0.864 0.222
H 2.925 -2.747 1.826
H 1.924 -2.394 3.037
H -2.105 0.766 -1.497
H -0.651 1.775 -1.201
H -1.243 3.780 0.316
H -2.089 3.378 1.831
H -0.527 2.615 1.412

Changing bonds at start, saddle and product (Å; atoms numbered as listed): O3–C4 1.43, 2.15, 3.69; C6–H17 1.09, 1.19, 3.10; C4–H17 2.72, 1.59, 1.09